Calculated barriers (gas phase, electronic energies; relative to separate molecules; closed-shell steps only; from a machine-learned potential)

From O=C(Br)C(=O)Oc1ccccc1

| product | barrier (eV) | kind |
|---|---|---|
| O=C=C(Br)OC1C=CC=CC1=O | 3.12 ± 0.04 | [3,3] sigmatropic shift |
| O=C(Br)C(=O)OC1=C=CC=CC1 | 4.66 ± 0.04 |  |

From C=C(CC)SO

| product | barrier (eV) | kind |
|---|---|---|
| CCC1(O)CS1 | 2.93 ± 0.09 |  |
| C=C=CC.OS | 3.03 ± 0.02 |  |
| CC1(SO)CC1 | 3.17 ± 0.09 |  |
| C#CCC.[OH2+][S-] | 3.27 ± 0.02 |  |

From C=NCN=C=O.S=C1CCS1

| product | barrier (eV) | kind |
|---|---|---|
| O=C=N/C=N/CSC1CCS1 | 1.14 ± 0.03 | addition |
| O=C=N/C=N\CC1(S)CCS1 | 1.39 ± 0.03 | addition |